Isomers, calculated energies in kcal/mol (gas phase, electronic energies; best shapes found; machine-learned potential, ±0.5 kcal/mol)

CC(=O)O/C=C\C=O  0
C=C(O)O/C=C\C=O  26
C[C@@]12OC=C[C@@H](O1)O2  29
C[C@@H]1O[C@@H](C=C=O)O1  32

O=C/C=C/CC(=O)O  0
O=C(O)/C=C\C=C/O  4
C=C/C=C\OC(=O)O  6
O=C/C=C/C=C(O)O  17
O=C[C@H]1C=C[C@@H](O)O1  22
O=C(O)CC=C=CO  25

CS(=O)(=O)CN  0
C=S(=O)(O)CN  45
CS(=O)(O)=CN  50

CCC(CO)C(=O)CC=O  0
C=C(CO)C(CC=O)OC  26
CO[C@H](CC=O)[C@]1(C)CO1  32
CO[C@H](CC=O)[C@@]1(C)CO1  32

CC(C)=CC/N=C(/F)C#N  0
CC1(C)[C@H]2CN2[C@@]1(F)C#N  18
C=C(C)C1CN1C(F)=C=N  50
CC(C)(C(F)=C=N)C1C=N1  51

C=C(/C=C(/C)CS)OC  0
CO/C(C=C(C)C)=C\S  1
COC1(C=C(C)C)CS1  2
C=C(C)CC1(OC)CS1  2
C=C(C)/C=C(\CS)OC  3

C[C@H](N)[C@H](N)C#N  0
C[C@@H]1NC(=N)[C@H]1N  12
CC([NH3+])[C-](N)C#N  50

C/C(C=N)=N\C1(C)CCOC1  0
C=CC(C)(CO)/N=C(\C)C=N  11
C/C(C=N)=N\[C@]1(C)CO[C@@H]1C  12

C=CC/C=C\C#CC  0
C#C/C(C)=C\CC=C  2
CC#CCC1C=CC1  10
C#C[C@H](C)[C@H]1C=CC1  13
CC1=C=C[C@@H]2C[C@H]1C2  29

O=C/C=C/Cc1ccccc1  0
O=C[C@H]1C[C@H]1c1ccccc1  7
O=C/C=C/C=C1/C=CC=CC1  24
O=C/C=C/C=C1\C=CC=CC1  25